Computed reactions, easiest found (electronic energies, gas phase; reactants and products apart; closed-shell steps only)

Start: CCC1(O)CCCC1=O
* C=C.OC1=C(O)CCC1, ΔE = +164 ± 2 kJ/mol; barrier 254 ± 2 kJ/mol
* C/C=C1/CCCC1=O.O, ΔE = +55 ± 2 kJ/mol; barrier 310 ± 2 kJ/mol
* CCCC(=O)CC.[C-]#[O+], ΔE = +36 ± 2 kJ/mol; barrier 321 ± 2 kJ/mol
* C=CCC(O)(C=O)CC, ΔE = +92 ± 2 kJ/mol; barrier 370 ± 2 kJ/mol
* CCCC(=O)C(=O)CC, ΔE = +28 ± 2 kJ/mol; barrier 372 ± 2 kJ/mol
* C=CC(O)(CC)C(=C)O, ΔE = +125 ± 2 kJ/mol; barrier 389 ± 8 kJ/mol
* CC.O=C1CCCC1=O, ΔE = +82 ± 2 kJ/mol; barrier 394 ± 2 kJ/mol

Start: C=CC(=S)NC(C)=C=N
* CC1=[NH+]C([S-])=CCC1=N, ΔE = -36 ± 3 kJ/mol; barrier 120 ± 9 kJ/mol
* C=C/C(S)=N\C(C)=C=N, ΔE = +39 ± 3 kJ/mol; barrier 155 ± 3 kJ/mol
* CC1=NC2(CC2)SC1=N, ΔE = -96 ± 3 kJ/mol; barrier 327 ± 3 kJ/mol

Start: C1=COCO1.C=C=C1SC1=O
* C=C1C(=C=O)S[C@@H]2OCO[C@H]12, ΔE = -253 ± 3 kJ/mol; barrier 41 ± 3 kJ/mol

Start: CC[C@@H](C)[C@](C)(F)OCS
* C=S.CC[C@@H](C)[C@@](C)(O)F, ΔE = +64 ± 3 kJ/mol; barrier 180 ± 3 kJ/mol
* C=C(OCS)C(C)CC.F, ΔE = +80 ± 3 kJ/mol; barrier 203 ± 3 kJ/mol
* C=C(F)C(C)CC.OCS, ΔE = +95 ± 3 kJ/mol; barrier 298 ± 3 kJ/mol
* CC/C(C)=C(\C)F.OCS, ΔE = +87 ± 3 kJ/mol; barrier 315 ± 3 kJ/mol
* C=O.CC[C@@H](C)[C@](C)(F)S, ΔE = +75 ± 3 kJ/mol; barrier 345 ± 3 kJ/mol
* C/C=C\C.CC(=O)F.CS, ΔE = +74 ± 3 kJ/mol; barrier 345 ± 3 kJ/mol

Start: BC1=CCCC1.NOC1=CC1=O
* B[C@@]12CCC[C@@H]1OC1=C(ON)[C@@H]12, ΔE = +65 ± 4 kJ/mol; barrier 130 ± 4 kJ/mol

Start: CC1=NOC1=N
* CC#N.N=C=O, ΔE = -239 ± 2 kJ/mol; barrier 123 ± 2 kJ/mol
* CC(=C=N)N=O, ΔE = +66 ± 2 kJ/mol; barrier 127 ± 2 kJ/mol
* C=C=N.N=C=O, ΔE = -123 ± 2 kJ/mol; barrier 288 ± 2 kJ/mol